Isomers, calculated energies in eV (gas phase, no zero-point energy; best shapes found; from a machine-learned potential)

isomer,energy
C=CONB1OC(=C)S1,0.00
C=C1OB2CC(ON2)S1,0.64 ± 0.03
C=C1O[B-]2([NH+]=O)CC2S1,1.19 ± 0.09

isomer,energy
F[Si]1(F)CC=C(Br)OCC1,0.00
C=C[Si](F)(CF)CC(=O)Br,2.02 ± 0.03
FC[Si]1(F)C=C(Br)OCC1,2.24 ± 0.03
FC[Si@]1(F)C[C@@H]2O[C@H](Br)[C@@H]21,3.30 ± 0.03

isomer,energy
C[C@H]1C[C@H](N)N=N1,0.00
CC(CC=N)N=N,0.74 ± 0.02
CC1=[NH+][N-]C(N)C1,0.93 ± 0.02
CC(C)/N=N\C=N,1.08 ± 0.02
CC1CC(N)=[NH+][N-]1,1.12 ± 0.02
C[C@H]1C[C@@H]2NN2N1,1.42 ± 0.02

isomer,energy
CC(=O)C(N)F,0.00
CC(N)(F)C=O,0.12 ± 0.02
CC(=N)C(O)F,0.14 ± 0.02
C=C(N)C(O)F,0.33 ± 0.02
C[C@]1(N)O[C@@H]1F,0.83 ± 0.02